N=C=NCC(F)(F)F with 11 partners: lowest calculated barriers found (gas phase, no zero-point energy; reactants and products apart; ±3 kJ/mol)

| partner | products | barrier (kJ/mol) | reaction energy (kJ/mol) |
|---|---|---|---|
| 1,3-butadiene | C=CC1C/C(=N\CC(F)(F)F)N1 | 145 | -69 |
| phosphine | N/C(P)=N/CC(F)(F)F | 219 | -97 |
| hydrazoic acid | [N-]=[N+]=N/C(N)=N\CC(F)(F)F | 86 | -95 |
| formic acid | N#CNCC(F)(F)F.O=CO | 41 | -12 |
| ammonia | N.N#CNCC(F)(F)F | 77 | -12 |
| isoprene | C=C(C)C1C/C(=N\CC(F)(F)F)N1 | 146 | -70 |
| pyrrole | N=C(/N=C\C(F)(F)F)C1C=CNC1 | 187 | 42 |
| N,N-dimethylvinylamine | C[C@@H]([C@H](N=C=N)C(F)(F)F)N(C)C | 195 | -81 |
| ethanol | CCOC(=N)NCC(F)(F)F | 120 | -114 |
| methanethiol | CS/C(N)=N\CC(F)(F)F | 124 | -103 |
| hydrogen cyanide | N#CN(C=N)CC(F)(F)F | 118 | -52 |